Loss of hydrogen chloride, calculated (electronic energies, gas phase; products apart; closed-shell steps only; ±0.5 kcal/mol)

(barrier, reaction energy; kcal/mol)
CC(Cl)C#CC(C)(C)O>>C=CC#CC(C)(C)O.Cl  54.3  16.2
C=C=C(N)/C(=C/[SiH3])CCl>>C=C=C(N)C(=C)C=[SiH2].Cl  58.8  33.6
CNC(O)(Cl)CF>>C/N=C(\O)CF.Cl  17.2  9.8
C=CC(Cl)(Cl)OCC>>C=C=C(Cl)OCC.Cl  43.5  32.9
CC[C@@H](C)[C@@]1(Cl)CN1>>CCC(C)C1=NC1.Cl  41.2  22.3
O=C1COC1(O)Cl>>Cl.O=C1COC1=O  23.6  -3.5
OC(Cl)CCCl>>C=CC(O)Cl.Cl  64.3  21.0
NC1(C(Cl)Cl)CC1>>Cl.N=C1CCC1Cl  54.4  8.9
OC(Cl)CCCl>>Cl.O/C=C\CCl  48.9  19.7
CCOC(=C(/N)Cl)/C(C)=N/[SiH3]>>CCOC(=C=N)/C(C)=N/[SiH3].Cl  56.2  31.8
OC(Cl)CCCl>>Cl.O=CCCCl  35.9  12.2
C#CC(Cl)(C=O)NPCN>>C#C/C(C=O)=N\PCN.Cl  19.8  11.7